Calculated reaction energies (gas phase, no zero-point energy; reactants and products apart; closed-shell steps only)

# C=C(Br)[C@@H]1NC[Si@H]1C
1. C[SiH]1CNC=C(Br)C1; ΔE -24.8 ± 0.6 kcal/mol  ([1,3] shift of a group)
2. C=C1NC[Si@@H](C)[C@@H]1Br; ΔE -21.4 ± 0.6 kcal/mol
3. C=C(Br)C1[NH2+]C[Si-]1C; ΔE 38.6 ± 0.6 kcal/mol  (hydrogen shift)
# C#COC=N.CCS/N=C\Br
1. CCSN(C=N)C(Br)C=C=O; ΔE -53.1 ± 0.8 kcal/mol
# CC/C(=C\C(C)C)C(C)N
1. C=C/C(=C/C(C)C)CC.N; ΔE 13.1 ± 0.7 kcal/mol  (loss of ammonia)
# C=CC(C)CC/C=C\C
1. CCC1CC=C(C)CC1; ΔE -25.1 ± 0.4 kcal/mol
# CC1=C(O)NN1.CN1CC1=O
1. CC1=C(O)[N-][NH+]1C(=O)N(C)C; ΔE -29.3 ± 0.8 kcal/mol
# CC(C)(O)/C=N\C(=C=S)N=O
1. CC(C)=C/N=C(/N=O)C(O)=S; ΔE -16.8 ± 0.8 kcal/mol  ([1,5] shift of a group)
2. CC1(C)CN=C(N=O)C(=S)O1; ΔE -22.0 ± 0.8 kcal/mol
# CCCOC#CC(=O)NC
1. C=CC.CNC(=O)C=C=O; ΔE -17.6 ± 0.7 kcal/mol  (loss of propene)
2. CCCOC#C/C(O)=N\C; ΔE 12.5 ± 0.7 kcal/mol  ([1,3] hydrogen shift)
3. C=N.CCCOC=C=C=O; ΔE 21.6 ± 0.7 kcal/mol
4. CCCOC(=C=C=O)NC; ΔE -12.9 ± 0.7 kcal/mol  ([1,5] shift of a group)
# N#C[C@@]12O[C@@H]1S2
1. N#CC(=S)C=O; ΔE -51.2 ± 0.4 kcal/mol
2. N#CC(=O)C=S; ΔE -49.8 ± 0.4 kcal/mol